Calculated relative energies of isomers, kcal/mol (electronic energies, gas phase; best shapes found; from a machine-learned potential, ±0.6 kcal/mol)

| isomer | energy |
|---|---|
| N=C1C=C(Cl)CCN1 | 0.0 |
| NC1=NCCC(Cl)=C1 | 0.2 |
| NC1=CC(Cl)CC=N1 | 4.5 |
| NC1=CC(Cl)=CCN1 | 9.2 |
| N[C@]12C[C@@]1(Cl)CC=N2 | 21.4 |
| C=C(Cl)CCN=C=N | 22.0 |
| NC1=C[C@H](Cl)[C@@H]2CN12 | 25.1 |
| C=N/C(N)=C\C(=C)Cl | 32.1 |
| N[C-]1C=C(Cl)CC=[NH+]1 | 34.7 |

---

| isomer | energy |
|---|---|
| CCC(C)(C=N)NC=O | 0.0 |
| CC[C@]1(C)N=CO[C@@H]1N | 1.1 |
| CCC(C)(C=N)/N=C\O | 13.2 |
| C/C=C(\C)C(N)OC=N | 15.7 |
| CCC(C)/N=C\OC=N | 18.8 |
| CC[C@]1(C)N[C]O[C@@H]1N | 28.3 |

---

| isomer | energy |
|---|---|
| O=CNC(F)CBr | 0.0 |
| N[C@@H](F)[C@@H](Br)C=O | 11.6 |
| O[C@H]1N[C@@H](F)[C@H]1Br | 25.3 |
| O[C@H]1N[C@H]1[C@@H](F)Br | 37.2 |

---

| isomer | energy |
|---|---|
| CC(C)=C/C=C(/Cl)C(=O)O | 0.0 |
| CC1(C)C=C(Cl)C(=O)C1O | 1.6 |
| CC1(C)C(=O)C(Cl)=CC1O | 2.7 |
| CC(C)(C=O)/C=C(/Cl)C=O | 20.5 |
| CC1(C)[C@H]2C(Cl)=C(O)O[C@H]21 | 28.8 |
| C=C(C)C(O)/C=C(/Cl)C=O | 29.0 |
| CC1(C)[C@@H](C(Cl)=C=O)[C@H]1O | 40.6 |

---

| isomer | energy |
|---|---|
| C=C/C=C\C(=O)F | 0.0 |
| O=C/C=C\C=C\F | 19.5 |
| O=C=C/C=C\CF | 21.6 |
| O=C1C=CC1CF | 24.1 |

---

| isomer | energy |
|---|---|
| C[C@H]1C[C@](C)(F)C(=O)O1 | 0.0 |
| CC(C)(F)C(=O)CC=O | 17.4 |
| C=COC(=O)C(C)(C)F | 19.6 |